Computed reactions, easiest found (gas phase, electronic energies; products apart; closed-shell steps only; from a machine-learned potential)

# C=CCCP(C)C
  CC1CCP(C)C1   ΔE -19 ± 1 kcal/mol   Ea = 91 ± 1 kcal/mol
  CP1CCCCC1   ΔE -20 ± 1 kcal/mol   Ea = 98 ± 1 kcal/mol

---

# C#CCCCc1ccc(F)cc1
  C=C=C.C=Cc1ccc(F)cc1   ΔE 23 ± 1 kcal/mol   Ea = 60 ± 1 kcal/mol
  C#CC=C.C=C1C=CC(F)=CC1   ΔE 56 ± 1 kcal/mol   Ea = 72 ± 1 kcal/mol
  FC1=C[C@@H]2C=C3CCCC2=C[C@@H]13   ΔE 66 ± 1 kcal/mol   Ea = 93 ± 1 kcal/mol
  C#C[C@@H]1CC[C@@H]2C=CC(F)=C[C@H]12   ΔE 19 ± 1 kcal/mol   Ea = 111 ± 1 kcal/mol

---

# CCO[C@@H]1C[C@@H](CC)NO1
  CCOC(O)CC(=N)CC   ΔE -30 ± 1 kcal/mol   Ea = 62 ± 2 kcal/mol
  C=C.CC[C@@H]1C[C@@H](O)ON1   ΔE 18 ± 1 kcal/mol   Ea = 73 ± 1 kcal/mol  (loss of ethylene)